Isomers, calculated energies in kcal/mol (electronic energies, gas phase; best shapes found)

| isomer | energy |
|---|---|
| CC/C=C(S)/C=C/N | 0.0 |
| CC/C=C(/S)CC=N | 2.9 ± 0.6 |
| CC[C@H]1C(=S)C[C@@H]1N | 5.4 ± 0.6 |
| CCC1=C(S)CC1N | 9.2 ± 0.6 |
| CC[C@H]1C(S)=C[C@@H]1N | 12.1 ± 0.6 |
| CC[C@@H]1C(=[NH2+])C[C@H]1[S-] | 38.7 ± 0.6 |
| CCC1=C([S-])CC1[NH3+] | 40.5 ± 0.6 |

| isomer | energy |
|---|---|
| C=C(NN)[C@H](C)[C@H](C)S | 0.0 |
| C/C(NN)=C(/C)C(C)S | 1.4 ± 0.6 |
| C/C(=[NH+]\[NH-])[C@H](C)[C@@H](C)S | 11.4 ± 0.6 |

| isomer | energy |
|---|---|
| CCC1(C(C)=O)CCCN1 | 0.0 |
| CCC1=NCOC1(C)CC | 4.0 ± 0.7 |
| C=NC(CC)(CC)C(C)=O | 16.4 ± 0.7 |
| C=NC(CC)(CC)C(=C)O | 29.1 ± 0.7 |

| isomer | energy |
|---|---|
| C[C@H]1CC[C@H](O)[C@H]1C=O | 0.0 |
| CCC(C)/C(C=O)=C/O | 2.6 ± 0.4 |
| C[C@H]1CC[C@H](O)/C1=C\O | 3.7 ± 0.4 |
| C[C@H]1CC[C@@H]2O[C@]12CO | 14.7 ± 0.4 |

| isomer | energy |
|---|---|
| C/C=C1/C=COC(=O)O1 | 0.0 |
| C=CC1=CCOC(=O)O1 | 4.3 ± 0.4 |
| C=CC(=O)/C=C\OC=O | 15.9 ± 0.4 |

| isomer | energy |
|---|---|
| CCN(C)/C=N/C(F)(Cl)OC | 0.0 |
| CC/N=C/N(C)C(F)(Cl)OC | 3.6 ± 0.8 |
| CCN(/C=N/C)C(F)(Cl)OC | 4.0 ± 0.8 |

| isomer | energy |
|---|---|
| COC[N+]#Cc1ccc(F)cc1 | 0.0 |
| FC1=CCC(C2=NCOC2)=C[CH+]1 | 21.7 ± 0.8 |
| C/[O+]=C/N[C]c1ccc(F)cc1 | 40.4 ± 0.9 |

| isomer | energy |
|---|---|
| CC1=CC(CBr)=CC1 | 0.0 |
| CC1=CC(CBr)C=C1 | 2.0 ± 0.6 |
| C=CC(C#CC)CBr | 36.3 ± 0.6 |
| C=C=C1[C@H](C)[C@H]1CBr | 49.7 ± 0.6 |
| C=C=C1[C@H](C)[C@@H]1CBr | 50.5 ± 0.6 |

| isomer | energy |
|---|---|
| CC1=C(N)CC(Cl)C1=S | 0.0 |
| CC1=C(S)C(Cl)CC1=N | 5.7 ± 0.6 |
| CC1=C(S)C(Cl)C=C1N | 11.5 ± 0.6 |
| CC1=C(N)CC(Cl)=C1S | 11.8 ± 0.6 |
| CC1=C(S)C(Cl)=CC1N | 19.5 ± 0.6 |
| CC(=C=N)/C(S)=C(\C)Cl | 38.2 ± 0.6 |

| isomer | energy |
|---|---|
| CC(C)NC(=O)C=N | 0.0 |
| CC(C)/N=C(/O)C=N | 16.6 ± 0.6 |
| CC(C)NC(O)=C=N | 45.0 ± 0.6 |